Computed barriers for different R in [R]C1=CC(OC)C1 (ring opening) (gas phase, no zero-point energy; lowest routes found; ±0.5 kcal/mol)

R = tert-butyl: COC1C=C(C(C)(C)C)C1 → C=C(/C=C/OC)C(C)(C)C

R,barrier / kcal/mol,reaction energy / kcal/mol
carboxy,25,-11
mercapto,26,-11
4-chlorophenyl,26,-9
H,26,-15
tert-butyl,28,-6
methoxymethyl,28,-12